Computed reactions, easiest found (gas phase, electronic energies; relative to separate molecules; products apart, ions in contact; closed-shell steps only; from a machine-learned potential)

Reactions of C=CN1CC(CC)=C1C#CS

| product | barrier (kJ/mol) | reaction energy (kJ/mol) |
|---|---|---|
| C=C/N=C(\C#CS)C(=C)CC | 129 ± 3 | -76 ± 3 |
| CCC1=C=C=C(S)C/C=N/C1 | 130 ± 3 | -19 ± 3 |
| C=CN1C/C(=C\C)C1=C=CS | 201 ± 3 | -21 ± 3 |

Reactions of CCC(Br)C=N.OPC(F)N=S

| product | barrier (kJ/mol) | reaction energy (kJ/mol) |
|---|---|---|
| CC[C@@H](Br)[C@@H](N)S/N=C(/F)PO | 48 ± 9 | -177 ± 9 |
| CCC(Br)C=N.OP/C(F)=N\S | 62 ± 9 | -77 ± 9 |

Reactions of C1O[C@@H]2CO[C@H]1N2

| product | barrier (kJ/mol) | reaction energy (kJ/mol) |
|---|---|---|
| OCC1N=CCO1 | 232 ± 2 | -19 ± 2 |
| OCC1NC=CO1 | 234 ± 2 | 9 ± 2 |
| NC1COC=CO1 | 326 ± 2 | -5 ± 2 |
| O=CCOC1CN1 | 328 ± 2 | 91 ± 2 |
| COC1COC=N1 | 356 ± 2 | -17 ± 2 |
| C1N[C@H]2CO[C@@H]1O2 | 363 ± 2 | -18 ± 2 |

Reactions of [O-]NCc1ccco1

| product | barrier (kJ/mol) | reaction energy (kJ/mol) |
|---|---|---|
| ONCc1[c-]cco1 | 44 ± 2 | 23 ± 2 |
| N=Cc1ccco1.[OH-] | 102 ± 2 | -174 ± 2 |
| O[N-]Cc1ccco1 | 136 ± 2 | 39 ± 2 |
| C=C1OC=CC1O[NH-] | 147 ± 3 | 128 ± 2 |
| [O-]/C=C\C=C1/CNO1 | 147 ± 2 | 12 ± 3 |
| C1=C2CNOC([CH-]1)O2 | 184 ± 2 | 150 ± 2 |

Reactions of COC1=C(Cl)[SiH]1C

| product | barrier (kJ/mol) | reaction energy (kJ/mol) |
|---|---|---|
| COC#C[SiH](C)Cl | 220 ± 2 | -162 ± 2 |
| CO[SiH](C)C#CCl | 279 ± 2 | -156 ± 2 |
| C=[O+][C-]1[C@@H](Cl)[Si@@H]1C | 299 ± 2 | 209 ± 2 |

Reactions of C/C(=C\S)CS.N#CN=N

| product | barrier (kJ/mol) | reaction energy (kJ/mol) |
|---|---|---|
| CC(C=S)(CS)N(N)C#N | 46 ± 3 | -97 ± 3 |
| CC(C=S)(CS)NNC#N | 78 ± 3 | -91 ± 3 |
| CC(C=[SH+])(CS)N[N-]C#N | 79 ± 3 | 46 ± 9 |